Easiest reactions found, calculated (gas phase, electronic energies; products apart; closed-shell steps only; from a machine-learned potential)

**C/C=C1/CON=C(Cl)N1**
* C/C=C1/C[OH+]N=C(Cl)[N-]1, barrier 233 ± 3 kJ/mol, ΔE = 173 ± 3 kJ/mol  (hydrogen shift)
* C/C=C1/CON=C=N1.Cl, barrier 300 ± 3 kJ/mol, ΔE = 239 ± 3 kJ/mol  (loss of hydrogen chloride)
* C=CC1=[NH+]C(Cl)[N-]OC1, barrier 338 ± 3 kJ/mol, ΔE = 251 ± 9 kJ/mol  ([1,5] hydrogen shift)
* C=C=CC.N=C(Cl)N=O, barrier 352 ± 3 kJ/mol, ΔE = 250 ± 3 kJ/mol  (retro-[4+2] cycloaddition)